Isomers, calculated energies in kcal/mol (electronic energies, gas phase; best shapes found; from a machine-learned potential, ±0.6 kcal/mol)

CC(=N)C(O)CF  0.0
C[C@]1(O)N[C@@H]1CF  17.3
C/C(CCF)=N\O  26.7
C/C(CCF)=[NH+]/[O-]  36.3
C/C(=C\CF)NO  41.8

NC(=O)P1CC=CC1S  0.0
NC(=O)P1C[C@H]2C[C@@H]1S2  4.6
C=CP(CC=S)C(N)=O  16.9
N=C(O)P1C[C@H]2C[C@@H]1S2  18.2
NC(=O)P12=CCCC1S2  28.7

C[C@H](Cl)[C@H](C)N=O  0.0
CCC(Cl)CN=O  2.5
C=CC(Cl)CNO  2.8
C[C@H]1[C@@H](Cl)CN1O  3.1
CC1C(Cl)C[NH+]1[O-]  20.3

C=CC#CN=C=CF  0.0
C=CC=C=NC#CF  8.6
FC1=[C-][N+]#CC=CC1  19.4
C=CC1C#[N+][C-]=C1F  36.9

CN1CC(C)(O)SSN=C1Cl  0.0
CC(=O)SS/N=C(/Cl)N(C)C  4.5
CC(=O)CN(C)/C(Cl)=N\SS  10.6

CN(S)C1OCCCCO1  0.0
C=CCCOC(O)N(C)S  9.9
C[NH+]([S-])C1OCCCCO1  10.5
C/N=C/OCCCCOS  11.3

C[C@H]1[C@@H]2S[C@@](Cl)(S2)[C@@H]1Cl  0.0
S=C(Cl)SCC/C=C/Cl  2.5
C=CC(Cl)C1(Cl)SCS1  8.2

O=C(Cl)C(Cl)CCl  0.0
CC(Cl)(Cl)C(=O)Cl  2.0
CC(=O)C(Cl)(Cl)Cl  13.3
CC1(Cl)OC1(Cl)Cl  28.2

CO/N=C(/C)C(=O)SC  0.0
C=C(NOC)C(=O)SC  10.2
CO/C(SC)=C(/C)N=O  29.8

CC[C@H]1CB(C)[C@@H](C)C1  0.0
C=CCC(CC)CBC  24.2
CBCC(/C=C/C)CC  24.9
C=BCC(CC)CCC  38.9